Calculated reactions (gas phase, no zero-point energy; from a machine-learned potential, ±0.03 eV)

Reactions of C=CC#CNC(Cl)CC
- C=CC#C/N=C\CC.Cl: barrier 1.28 eV  (loss of hydrogen chloride)
- C=CC#C/N=C/CC.Cl: barrier 1.41 eV  (loss of hydrogen chloride)
- C=C[C@@H]1[C]N[C@H](Cl)CC1: barrier 2.68 eV
- CC=C=C=NC(Cl)CC: barrier 2.93 eV  ([1,5] hydrogen shift)
- C=CC=C=NC(Cl)CC: barrier 3.12 eV

Reactions of CC(N)/N=C(O)\N=C\C=O
- C/C(N)=N\C(O)=N/CC=O: barrier 1.01 eV  ([1,5] hydrogen shift)
- CC(N)NC(=O)/N=C/C=O: barrier 1.47 eV  ([1,3] hydrogen shift)